Reactions found by calculation (gas phase, electronic energies; products apart; closed-shell steps only; ±2 kJ/mol)

reactant: C/[CH:1]=N/[CH2:2][CH:3](CCl)[CH3:4]
product: C[CH2:1]N=[CH2:2].ClC[CH:3]=[CH2:4]
bonds: broken C2-C3, C4-H5; formed C1-H5
barrier: 264 kJ/mol
reaction energy: 137 kJ/mol

reactant: CC(CCl)C/[N:2]=C/[CH3:1]
product: CC(CCl)C[NH:2]C=[CH2:1]
bonds: broken C1-H3; formed N2-H3
barrier: 302 kJ/mol
reaction energy: 27 kJ/mol

---

reactant: CC1=C[CH2:1][CH:2]1C=N
product: C/C(C=[CH2:1])=[CH:2]/C=N
bonds: broken C1-C2
barrier: 140 kJ/mol
reaction energy: -44 kJ/mol

reactant: CC1=C[CH2:1][CH:2]1C=N
product: C/C(C=[CH2:1])=[CH:2]\C=N
bonds: broken C1-C2
barrier: 143 kJ/mol
reaction energy: -49 kJ/mol

reactant: CC1=[CH:1]C[CH:2]1[CH:3]=[NH:4]
product: CC1=[CH:2]C[CH2:1]1.[CH:3]#[N:4]
bonds: broken C2-C3, N4-H5; formed C1-H5
barrier: 194 kJ/mol
reaction energy: 45 kJ/mol

reactant: C1=[C:2]([CH3:1])[CH:3](C=[NH:4])C1
product: C(C/[CH:3]=C/[NH2:4])=[C:2]=[CH2:1]
bonds: broken C1-H5, C2-C3; formed N4-H5
barrier: 246 kJ/mol
reaction energy: 42 kJ/mol

reactant: C[C:1]1=C[CH2:2]C1[CH:3]=[NH:4]
product: C[C@:1]12C=[CH:2][C@H]1[CH2:3][NH:4]2
bonds: broken C2-H5; formed C1-N4, C3-H5
barrier: 320 kJ/mol
reaction energy: 69 kJ/mol

---

reactant: C[C:1]1=C[O:2][CH2:3]C(=[NH:4])CC1
product: C[C:1]1(C=[O:2])CCC(=[CH2:3])[NH:4]1
bonds: broken O2-C3; formed C1-N4
barrier: 167 kJ/mol
reaction energy: -47 kJ/mol

reactant: CC1=[CH:1]OCC(=[NH:2])[CH2:3][CH2:4]1
product: CC([CH:1]1OCC(=[CH2:3])[NH:2]1)=[CH2:4]
bonds: broken C3-C4; formed C1-N2
barrier: 195 kJ/mol
reaction energy: 30 kJ/mol

reactant: CC1=COCC(=[NH:1])[CH2:2]C1
product: CC1=COCC([NH2:1])=[CH:2]C1
bonds: broken C2-H3; formed N1-H3
barrier: 291 kJ/mol
reaction energy: 20 kJ/mol

reactant: CC1=COC[C:1](=[NH:2])[CH2:3]C1
product: C/C(=C/OC[C:1]#[N:2])C[CH3:3]
bonds: broken C1-C3, N2-H4; formed C3-H4
barrier: 425 kJ/mol
reaction energy: 24 kJ/mol